[R]COC(=O)OC with fluoride (substitution at carbon): computed barriers for 6 substituents R (gas phase, electronic energies; relative to the pair in contact; products in contact; lowest routes found; ±0.03 eV)

R = cyclobutyl: COC(=O)OCC1CCC1.[F-] → CF.O=C([O-])OCC1CCC1

| R | barrier relative to R = H (eV) | reaction energy (eV) |
|---|---|---|
| allyl | -0.02 | -0.91 |
| H | 0.00 | -0.86 |
| cyclopropyl | 0.00 | -0.89 |
| cyclobutyl | 0.05 | -0.82 |
| chloromethyl | 0.20 | -0.75 |
| acetyl | 0.48 | -0.50 |
(R = H: 0.40 eV)